Calculated reaction path (gas phase, no zero-point energy; ±0.7 kcal/mol)

CO[C@@](O)(S)[C@H](Br)CPC → COC(=O)C(Br)CPC.S (loss of hydrogen sulfide)

22
reactant, positions in Å
C 3.14 0.85 0.54
O 1.98 0.17 0.08
C 0.83 0.38 0.78
O 1.07 0.10 2.13
S 0.20 2.15 0.64
C -0.27 -0.49 0.17
Br 0.15 -2.36 0.49
C -0.48 -0.22 -1.31
P -1.90 -1.03 -2.17
C -3.23 -0.88 -0.90
H 3.94 0.57 -0.14
H 2.99 1.93 0.50
H 3.39 0.55 1.55
H 0.26 0.25 2.62
H 0.90 2.58 1.70
H -1.18 -0.31 0.74
H -0.62 0.85 -1.45
H 0.43 -0.48 -1.86
H -1.54 -2.37 -1.90
H -4.13 -1.36 -1.28
H -2.97 -1.34 0.05
H -3.46 0.17 -0.74

22
transition state, 26.6 kcal/mol above the reactant
C 3.18 0.72 0.80
O 2.03 0.13 0.15
C 0.94 0.06 0.83
O 0.97 0.28 2.10
S -0.64 2.23 1.01
C -0.20 -0.63 0.15
Br 0.19 -2.54 0.47
C -0.33 -0.33 -1.33
P -1.77 -1.06 -2.23
C -3.12 -0.80 -1.00
H 3.95 0.74 0.04
H 2.93 1.71 1.14
H 3.48 0.09 1.64
H 0.18 0.97 2.18
H 0.40 3.06 1.14
H -1.10 -0.43 0.71
H -0.41 0.75 -1.43
H 0.58 -0.64 -1.86
H -1.51 -2.41 -1.94
H -4.05 -1.18 -1.43
H -2.95 -1.30 -0.05
H -3.24 0.27 -0.83

22
product, -11.6 kcal/mol relative to the reactant
C 3.44 0.29 0.86
O 2.29 -0.28 0.22
C 1.15 -0.11 0.88
O 1.05 0.52 1.92
S -1.75 2.53 1.27
C -0.03 -0.74 0.18
Br 0.18 -2.68 0.33
C -0.17 -0.29 -1.26
P -1.64 -0.86 -2.23
C -2.97 -0.75 -0.96
H 4.28 0.07 0.21
H 3.32 1.37 0.97
H 3.59 -0.15 1.84
H -0.71 1.93 1.86
H -0.97 3.48 0.74
H -0.91 -0.51 0.77
H -0.22 0.80 -1.25
H 0.73 -0.55 -1.83
H -1.39 -2.25 -2.11
H -3.91 -1.05 -1.42
H -2.79 -1.37 -0.09
H -3.07 0.29 -0.65

Bond lengths, start to saddle to product (Å; atoms in order): C3–S5 1.88, 2.69, 3.94; O4–H14 0.96, 1.06, 2.26; S5–H14 2.74, 1.90, 1.34